Easiest reactions found, calculated (electronic energies, gas phase; reactants and products apart; closed-shell steps only; ±0.4 kcal/mol)

Start: CC(C)CF.O
  CC(C)CO.F   barrier 62.9 kcal/mol   reaction energy 1.6 kcal/mol
  CC(C)C(O)F.[H][H]   barrier 114.4 kcal/mol   reaction energy 13.9 kcal/mol
  CC(C)O.CF   barrier 114.7 kcal/mol   reaction energy 12.7 kcal/mol